Calculated relative energies of isomers, kcal/mol (electronic energies, gas phase; best shapes found)

| isomer | energy |
|---|---|
| CC(=O)C(=O)CCC(=O)S(C)(=O)=O | 0.0 |
| C=C(O)C(=O)CCC(=O)S(C)(=O)=O | 4.4 ± 0.9 |
| CC(=O)C(=O)C/C=C(\O)S(C)(=O)=O | 7.0 ± 0.9 |
| C=S(=O)(O)C(=O)CCC(=O)C(C)=O | 44.0 ± 0.9 |

| isomer | energy |
|---|---|
| C[C@H]1C[C@]2(C)CC[C@H]1C2 | 0.0 |
| C=C1C[C@H](CC)[C@@H](C)C1 | 13.1 ± 0.4 |
| C=CC1CCC(C)(C)C1 | 14.9 ± 0.4 |